O=C1C=CC(=O)C(CCO)=C1 with 9 partners: lowest computed barriers found (electronic energies, gas phase; relative to separate molecules)

| partner | products | barrier (kcal/mol) | reaction energy (kcal/mol) |
|---|---|---|---|
| ozone | O=C1C(CCO)=CC(=O)[C@H]2OOO[C@@H]12 | 6.8 ± 0.6 | -42.2 ± 0.6 |
| formonitrile oxide | O=C1C=CC(=O)[C@]2(CCO)ON=C[C@H]12 | 10.5 ± 1.0 | -35.6 ± 1.0 |
| cyclopentadiene | O=C1C(CCO)=CC(=O)[C@@H]2[C@H]1[C@@H]1C=C[C@H]2C1 | 10.9 ± 0.6 | -26.0 ± 0.6 |
| hydrazoic acid | O=C1C(CCO)=CC(=O)[C@H]2N=NN[C@@H]12 | 16.7 ± 1.0 | -17.0 ± 1.0 |
| 1,3-butadiene | O=C1C(CCO)=CC(=O)[C@H]2CC=CC[C@@H]12 | 17.6 ± 0.6 | -39.8 ± 0.6 |
| pyridine | O=C1C=C(CCO)C(=O)[C@H]2[C@@H]1[C@@H]1C=C[C@H]2N=C1 | 19.9 ± 1.2 | -4.7 ± 1.2 |
| hydrogen sulfide | O=C1C=CC(O)(S)C=C1CCO | 33.9 ± 2.2 | -4.0 ± 0.8 |
| dimethylamine | CN(C)C1CC(=O)C=C(CCO)C1=O | 36.8 ± 1.0 | -13.8 ± 1.0 |
| formic acid | O=COC1(CCO)CC(=O)C=CC1=O | 37.3 ± 0.7 | -5.6 ± 0.6 |